Calculated reactions, lowest barriers found (gas phase, no zero-point energy; relative to separate molecules; products apart, ions in contact; from a machine-learned potential)

# Br.CSC#N
  CSC(=N)Br   ΔE = -10.0 ± 0.5 kcal/mol; barrier 25.6 ± 0.3 kcal/mol
  CS.N#CBr   ΔE = 13.2 ± 0.4 kcal/mol; barrier 45.0 ± 0.5 kcal/mol
  CBr.N#CS   ΔE = 4.8 ± 0.4 kcal/mol; barrier 68.5 ± 0.4 kcal/mol

* * *

# Br.N#CCC(=O)O
  N#CCC(O)(O)Br   ΔE = 1.9 ± 0.5 kcal/mol; barrier 24.9 ± 0.5 kcal/mol
  N#CCC(=O)Br.O   ΔE = 9.4 ± 0.5 kcal/mol; barrier 32.4 ± 0.5 kcal/mol
  N=C(Br)CC(=O)O   ΔE = -6.9 ± 0.5 kcal/mol; barrier 32.8 ± 0.5 kcal/mol

* * *

# Br.Cc1ccc(C#N)cc1
  Cc1ccc(C(=N)Br)cc1   ΔE = -5.4 ± 0.7 kcal/mol; barrier 29.1 ± 0.7 kcal/mol
  CC1=CC=C(C#N)CC1Br   ΔE = 10.0 ± 0.8 kcal/mol; barrier 44.7 ± 0.8 kcal/mol
  C[C@@H]1C=C[C@](Br)(C#N)C=C1   ΔE = 22.0 ± 0.8 kcal/mol; barrier 44.9 ± 0.8 kcal/mol

* * *

# Br.N#Cc1ccco1
  N=C(Br)c1ccco1   ΔE = -7.6 ± 0.6 kcal/mol; barrier 31.6 ± 0.6 kcal/mol
  N#CC1=CC(Br)CO1   ΔE = -1.0 ± 0.6 kcal/mol; barrier 36.3 ± 0.6 kcal/mol
  N#C[C@H]1OC=C[C@@H]1Br   ΔE = 1.1 ± 0.6 kcal/mol; barrier 36.9 ± 0.6 kcal/mol
  N#CC1=CCC(Br)O1   ΔE = -1.8 ± 0.6 kcal/mol; barrier 37.6 ± 0.6 kcal/mol
  N#CC1(Br)CC=CO1   ΔE = 3.4 ± 0.6 kcal/mol; barrier 41.7 ± 0.6 kcal/mol
  BrN=C=C1CC=CO1   ΔE = 44.8 ± 0.6 kcal/mol; barrier 55.5 ± 2.1 kcal/mol

* * *

# Br.CC(C)(C)C#N
  CC(C)(C)C(=N)Br   ΔE = -4.9 ± 0.5 kcal/mol; barrier 27.1 ± 0.5 kcal/mol
  CC(C)(C)/C=N/Br   ΔE = 17.1 ± 0.5 kcal/mol; barrier 62.3 ± 2.1 kcal/mol

* * *

# Br.N#CCC#N
  N#CCC(=N)Br   ΔE = -8.7 ± 0.5 kcal/mol; barrier 35.3 ± 0.4 kcal/mol
  N=C1C/C1=N/Br   ΔE = 60.8 ± 0.5 kcal/mol; barrier 80.8 ± 0.4 kcal/mol

* * *

# Br.N#COC(F)(F)F
  N=C(Br)OC(F)(F)F   ΔE = -21.5 ± 0.6 kcal/mol; barrier 31.8 ± 0.6 kcal/mol
  OC(F)(F)F.[C-]#[N+]Br   ΔE = 24.7 ± 0.6 kcal/mol; barrier 65.7 ± 0.6 kcal/mol
  FC(F)(F)Br.N#CO   ΔE = 2.7 ± 0.6 kcal/mol; barrier 72.5 ± 0.6 kcal/mol

* * *

# Br.COc1ccc(C#N)cc1
  COc1ccc(C(=N)Br)cc1   ΔE = -5.5 ± 0.8 kcal/mol; barrier 28.0 ± 0.8 kcal/mol
  CO[C@@]1(Br)C=C[C@@H](C#N)C=C1   ΔE = 19.9 ± 0.8 kcal/mol; barrier 33.7 ± 0.8 kcal/mol
  COC1(Br)C=CC(C#N)=CC1   ΔE = 14.4 ± 0.8 kcal/mol; barrier 33.8 ± 0.8 kcal/mol
  COC1=CC=C(C#N)C(Br)C1   ΔE = 8.5 ± 0.8 kcal/mol; barrier 39.9 ± 0.9 kcal/mol
  COC1=CC=C(C#N)CC1Br   ΔE = 9.1 ± 0.8 kcal/mol; barrier 45.3 ± 0.8 kcal/mol
  COC1=CCC(Br)(C#N)C=C1   ΔE = 18.4 ± 0.8 kcal/mol; barrier 52.3 ± 2.2 kcal/mol

* * *

# Cl.N#C[N+](=O)[O-]
  N#CCl.O=NO   ΔE = -18.5 ± 0.4 kcal/mol; barrier 26.5 ± 0.4 kcal/mol
  N#CN(O)OCl   ΔE = 27.9 ± 0.4 kcal/mol; barrier 37.1 ± 0.4 kcal/mol
  N#C[N+]([O-])(O)Cl   ΔE = 31.7 ± 0.4 kcal/mol; barrier 37.5 ± 0.4 kcal/mol
  N=C(Cl)[N+](=O)[O-]   ΔE = -22.8 ± 0.4 kcal/mol; barrier 45.1 ± 0.4 kcal/mol
  [O-][N+](O)=C=NCl   ΔE = 41.1 ± 0.4 kcal/mol; barrier 46.5 ± 0.5 kcal/mol
  N#C[N+](=O)O.[Cl-]   ΔE = 49.4 ± 2.0 kcal/mol; barrier 50.3 ± 2.0 kcal/mol

* * *

# Cl.N#CCCl
  N=C(Cl)CCl   ΔE = -6.8 ± 0.3 kcal/mol; barrier 38.4 ± 0.3 kcal/mol

* * *

# Cl.N#CC1CC1
  N=C(Cl)C1CC1   ΔE = -4.8 ± 0.4 kcal/mol; barrier 34.0 ± 0.4 kcal/mol

* * *

# Cl.N#CCc1ccccc1
  N=C(Cl)Cc1ccccc1   ΔE = -4.7 ± 0.7 kcal/mol; barrier 35.9 ± 0.7 kcal/mol
  N#CCC1(Cl)C=CC=CC1   ΔE = 15.3 ± 0.7 kcal/mol; barrier 47.9 ± 0.8 kcal/mol
  N#CCC1=CC(Cl)CC=C1   ΔE = 15.2 ± 0.7 kcal/mol; barrier 50.2 ± 0.7 kcal/mol